Isomers, calculated energies in eV (electronic energies, gas phase; best shapes found)

COCN=C=CBr  0.00
CO/C=N\[C]CBr  0.52 ± 0.02
COCNC#CBr  0.73 ± 0.02

---

OCC(O)Cc1ccncc1  0.00
O[C@H]1[C@@H]2C=NCC=C2C[C@@H]1O  0.75 ± 0.03
OC[C@@H]1CC2=CC=NC[C@@H]2O1  1.03 ± 0.03
OCC(O)CC1=C=CN=CC1  3.21 ± 0.03

---

C/C(=C/C#N)CCO  0.00
C=C(CC#N)CCO  0.22 ± 0.02
CC1(CC#N)CCO1  0.37 ± 0.02
CC1(CC#N)[CH-]C[OH+]1  4.26 ± 0.02

---

O/C=C1/C=CC=[N+]=C1  0.00
[OH+]=Cc1ccncc1  0.24 ± 0.03
O=CC1=CC=[N+]=CC1  1.36 ± 0.03

---

CC1(O)C=CCC1  0.00
CC/C=C\C(C)=O  0.15 ± 0.01
C[C@@]12CCC[C@@H]1O2  0.34 ± 0.01

---

C=C(O)/C=C\N=C=O  0.00
CC(=C=O)CN=C=O  0.01 ± 0.02
CC(O)=C=CN=C=O  0.77 ± 0.02
O=C1CC12CNC2=O  1.28 ± 0.02
O=C=NCC1=C(O)C1  1.77 ± 0.02
C=C1CC1(O)OC#N  2.28 ± 0.02
C=C([C]O)CN=C=O  2.32 ± 0.02
O=C1CC12CN[C]O2  2.73 ± 0.02